C[Si](C)(Cl)CO with 12 partners: lowest calculated barriers found (electronic energies, gas phase; reactants and products apart; closed-shell steps only; from a machine-learned potential, ±3 kJ/mol)

| partner | products | barrier (kJ/mol) | reaction energy (kJ/mol) |
|---|---|---|---|
| hydroxyborane | C[Si](C)(Cl)COBO.[H][H] | 98 | -120 |
| nitrone | CN(O)COC[Si](C)(C)Cl | 100 | -69 |
| hydroxylamine | C[Si](C)(CO)ON.Cl | 103 | +18 |
| phosphaethene | CPOC[Si](C)(C)Cl | 108 | -151 |
| hydrogen fluoride | C[Si](C)(F)CO.Cl | 111 | -33 |
| boron trifluoride | C[Si](C)(F)CO.FB(F)Cl | 113 | +31 |
| hydrogen sulfide | C[Si](C)(S)CO.Cl | 141 | +44 |
| vinyl alcohol | CC(O)OC[Si](C)(C)Cl | 190 | -100 |
| cyclopentadiene | C[Si](C)(Cl)COC1C=CCC1 | 192 | -56 |
| methanol | C.CO[Si](C)(Cl)CO | 200 | -110 |
| N,N-dimethylvinylamine | C[NH+](C)[CH-]CC(O)[Si](C)(C)Cl | 281 | +138 |
| methyl vinyl ether | CO[C@@H](C)[C@H](O)[Si](C)(C)Cl | 361 | -109 |